Calculated reactions, lowest barriers found (electronic energies, gas phase; products apart; ±3 kJ/mol)

CC(=O)CC(O)OC(C)=O
* CC(=O)CC=O.CC(=O)O, ΔE = 62 kJ/mol; Ea = 93 kJ/mol  (loss of acetic acid)
* C=C(C)O.CC(=O)OC=O, ΔE = 112 kJ/mol; Ea = 166 kJ/mol
* CC(=O)O[C@@H]1C[C@](C)(O)O1, ΔE = 65 kJ/mol; Ea = 238 kJ/mol


C[Si](C)(C)CC(=O)CCO
* C=C(O)C[Si](C)(C)C.C=O, ΔE = 143 kJ/mol; Ea = 178 kJ/mol  (loss of formaldehyde)
* C=CC(=O)C[Si](C)(C)C.O, ΔE = 60 kJ/mol; Ea = 269 kJ/mol  (loss of water)
* C[Si](C)(C)/C=C(\O)CCO, ΔE = 49 kJ/mol; Ea = 273 kJ/mol  ([1,3] hydrogen shift)
* C.C[Si](C)=CC(=O)CCO, ΔE = 184 kJ/mol; Ea = 355 kJ/mol  (loss of methane)
* C=O.CC(=O)C[Si](C)(C)C, ΔE = 88 kJ/mol; Ea = 405 kJ/mol  (loss of formaldehyde)